Computed activation energies (gas phase, no zero-point energy; relative to separate molecules; ±3 kJ/mol)

product, barrier (kJ/mol)

Reactions of CC(F)=C=C(C)C(=O)C#N
CC#CC(C)(F)N=C=C=O	204
C/C(C1=C(F)C1)=C(/O)C#N	256
C=C=C=C(C)C(=O)C#N.F	303
C=C(C#CC)C(=O)C#N.F	311
CC1=C2C(=NC2(C)F)C1=O	340
Reactions of CC(=O)[C@@H](C)[C@@H](Cl)CN
C[C@H]1[C@@H](Cl)CN[C@]1(C)O	152
C[C@H]1[C@@H](Cl)CN[C@@]1(C)O	153
CC(=O)/C(C)=C/CN.Cl	230
CC(=O)C(C)[C-](Cl)C[NH3+]	272
CC(=O)[C@H](Cl)[C@H](C)CN	282
C/C(O)=C(/C)C(Cl)CN	306
C=C(O)[C@@H](C)[C@@H](Cl)CN	306
C=N.CC(=O)C(C)CCl	458
Reactions of C=C(C)OC#CSC
C#CC.CSC=C=O	174
CC(=O)CC1=[C-][S+]1C	178
C=C=C.CSC=C=O	187
C=[S+]/[C-]=C/OC(=C)C	253
C=C1CC(SC)[C]O1	253
Reactions of CC(=S)C(C)=S.NC12CC1=N2
C/C(S)=C(/C)SNC12CC1=N2	192
CC(=S)[C@@H](C)SN[C@]12CC1=N2	207